Calculated reactions and barriers (electronic energies, gas phase; reactants and products apart; closed-shell steps only; machine-learned potential, ±0.7 kcal/mol)

C=C[C@](C)(F)[C@@H:1]([NH2:2])[NH:3]CC → C=CC(C)(F)/[CH:1]=[N:3]/CC.[NH3:2] (loss of ammonia): broken C1–N2, N3–H4; formed N2–H4; Ea = 56.5 kcal/mol, ΔE 11.8 kcal/mol

C=C[C@](C)(F)[C@@H:1]([NH2:2])[NH:3]CC → C=CC(C)(F)[CH:1]=[NH:2].CC[NH2:3] (fragmentation): broken C1–N3, N2–H4; formed N3–H4; Ea = 57.4 kcal/mol, ΔE 19.1 kcal/mol

C=C[C@:1]([C@@H](N)NCC)([CH3:2])[F:3] → C=C[C:1](C(N)NCC)=[CH2:2].[FH:3] (loss of hydrogen fluoride): broken C1–F3, C2–H4; formed F3–H4; Ea = 61.5 kcal/mol, ΔE 14.9 kcal/mol

---

NC1C/C1=N\[OH:1].c1c[c:3](=[NH:2])ss1 → N[C@H]1C/C1=N\[O:1][C@@:3]1([NH2:2])C=CSS1 (addition): broken O1–H4; formed O1–C3, H4–N2; Ea = 37.0 kcal/mol, ΔE -6.2 kcal/mol